Computed activation energies (gas phase, electronic energies; relative to separate molecules)

Start: CCP(OC)/C(C)=N/C

| product | barrier (kJ/mol) |
|---|---|
| C=C.CN/C(C)=P\OC | 203 ± 3 |
| C=O.CC/P=C(\C)NC | 245 ± 3 |
| C=N/C(C)=P/CC.CO | 330 ± 3 |
| C=O.CCP/C(C)=N/C | 348 ± 3 |

* * *

Start: CC(F)(Br)N=O.CSc1coso[nH]1

| product | barrier (kJ/mol) |
|---|---|
| CSC1=NOSO[C@H]1ON[C@](C)(F)Br | 87 ± 4 |
| CSC1=NOSO[C@H]1N(O)[C@](C)(F)Br | 97 ± 5 |

* * *

Start: CC/C(CCl)=C(\C)O

| product | barrier (kJ/mol) |
|---|---|
| C=C(CC)C(C)=O.Cl | 77 ± 2 |
| CCC(CCl)C(C)=O | 245 ± 2 |
| C=C=C(CC)CCl.O | 353 ± 2 |

* * *

Start: CN(N)C(N)=C=C=C=O

| product | barrier (kJ/mol) |
|---|---|
| C/N=C(\N)C(N)=C=C=O | 133 ± 3 |
| CN(N)C(=N)C#CC=O | 162 ± 3 |
| CN(N)C(=N)C=C=C=O | 187 ± 3 |
| C/N=C(/N)C#CC(N)=O | 198 ± 3 |
| C[NH+](N)C(=N)C#C[C-]=O | 202 ± 9 |
| CN1NC(C=C=O)=C1N | 227 ± 3 |